Loss of carbon monoxide: 12 computed examples (electronic energies, gas phase; reactants and products apart; closed-shell steps only; from a machine-learned potential)

(barrier, reaction energy; kcal/mol)
C=C=O.O=COO>>C=O.O=CO.[C-]#[O+]  17.9 ± 0.3  -61.6 ± 0.3
F.O=C=CO>>C=O.F.[C-]#[O+]  22.8 ± 0.4  -16.9 ± 0.4
C=NC(=O)C(=O)Cl>>O=C=NCCl.[C-]#[O+]  26.1 ± 0.5  -12.5 ± 0.5
C=[N+](C)[O-].CC(=O)OC=C=O>>C=NC.CC(=O)OC=O.[C-]#[O+]  41.4 ± 2.1  -54.7 ± 0.8
CCBOC.O=C=C(F)NCl>>CCBOC.F/C=N\Cl.[C-]#[O+]  48.8 ± 0.8  -24.4 ± 0.8
C/C=C(/C=O)C(C)=O>>CC=C=C(C)O.[C-]#[O+]  53.1 ± 0.5  27.6 ± 0.3
C/C(CN)=N\C(=N)C=O>>C/C(CN)=N\[C]N.[C-]#[O+]  56.4 ± 0.7  26.6 ± 0.6
C=[N+](C)[O-].CC(=O)C=C=O>>C=NC.CC(=O)C=O.[C-]#[O+]  56.9 ± 2.1  -28.6 ± 0.7
C#[N+][O-].O=C=CCCl>>C#N.O=CCCl.[C-]#[O+]  59.9 ± 2.1  -56.2 ± 0.6
NC=C=O>>C=N.[C-]#[O+]  74.1 ± 0.3  -5.2 ± 0.3
C/C=C(/C=O)C(C)=O>>C/C=C\C(C)=O.[C-]#[O+]  88.5 ± 0.3  3.3 ± 0.3
O=C1SCC=C1F>>FC1=CCS1.[C-]#[O+]  103.7 ± 2.1  32.4 ± 0.5